Computed reactions, easiest found (electronic energies, gas phase; reactants and products apart; closed-shell steps only; from a machine-learned potential)

Reactant: Nc1ccc(C2=CC2)cc1.S
Product: NC1=CC(S)C(=C2CC2)C=C1
Barrier: 27.4 ± 2.1 kcal/mol
Reaction energy: -2.4 ± 0.8 kcal/mol

Reactant: Nc1ccc(C2=CC2)cc1.S
Product: Nc1ccc(C2(S)CC2)cc1
Barrier: 29.4 ± 2.1 kcal/mol
Reaction energy: -41.1 ± 0.8 kcal/mol

Reactant: Nc1ccc(C2=CC2)cc1.S
Product: Nc1ccc([C@@H]2C[C@H]2S)cc1
Barrier: 48.6 ± 0.8 kcal/mol
Reaction energy: -40.5 ± 0.8 kcal/mol

Reactant: Nc1ccc(C2=CC2)cc1.S
Product: N[C@@H]1C=CC(C2=CC2)=C[C@H]1S
Barrier: 65.9 ± 2.1 kcal/mol
Reaction energy: 19.3 ± 0.8 kcal/mol


Reactant: C=[O+][O-].O=[N+]([O-])C1=CC1
Product: O=[N+]([O-])[C@@]12COO[C@@H]1C2
Barrier: -5.7 ± 0.6 kcal/mol
Reaction energy: -96.3 ± 0.7 kcal/mol

Reactant: C=[O+][O-].O=[N+]([O-])C1=CC1
Product: C=O.O=[N+]([O-])[C@@]12C[C@@H]1O2
Barrier: 5.7 ± 0.7 kcal/mol
Reaction energy: -79.3 ± 0.7 kcal/mol


Reactant: CN1C2=COC=C21.NNC=C=O
Product: CN1C2=CO[C@@H](C(=O)C=N)[C@@]21N
Barrier: 25.5 ± 0.9 kcal/mol
Reaction energy: -76.3 ± 0.9 kcal/mol


Reactant: CC1(C)CCP1.OC1=[BH-]C1=[SH+]
Product: CC1(C)CC[PH2]1OC1=[BH-]C1=[SH+]
Barrier: 29.6 ± 0.8 kcal/mol
Reaction energy: -0.3 ± 0.8 kcal/mol

Reactant: CC1(C)CCP1.OC1=[BH-]C1=[SH+]
Product: CC1(C)CCP1C(O)C1=[BH-][SH+]1
Barrier: 46.0 ± 0.8 kcal/mol
Reaction energy: -4.9 ± 0.8 kcal/mol


Reactant: CN(C)C1=CC1.NO
Product: CN(C)C1(ON)CC1
Barrier: 26.9 ± 0.6 kcal/mol
Reaction energy: -40.1 ± 0.6 kcal/mol

Reactant: CN(C)C1=CC1.NO
Product: O.[CH2-]/[N+](C)=C1/CC1N
Barrier: 59.4 ± 2.1 kcal/mol
Reaction energy: -23.7 ± 0.6 kcal/mol


Reactant: BO/C=C\C(C)C(=C)C
Product: CC1C=COBC1(C)C
Barrier: 16.4 ± 0.7 kcal/mol
Reaction energy: -26.3 ± 0.6 kcal/mol

Reactant: BO/C=C\C(C)C(=C)C
Product: BOC/C=C/C.C#CC
Barrier: 75.4 ± 0.7 kcal/mol
Reaction energy: 37.9 ± 0.6 kcal/mol


Reactant: C[BH-](C)[O+]1CC1CCl
Product: CB(C)OCCCCl
Barrier: 40.9 ± 0.6 kcal/mol
Reaction energy: -66.8 ± 0.6 kcal/mol


Reactant: C1=C(C2CCC2)C1.NO
Product: NO[C@@H]1C[C@H]1C1CCC1
Barrier: 46.6 ± 0.6 kcal/mol
Reaction energy: -38.9 ± 0.6 kcal/mol


Reactant: C[C@@H]1C=C(Br)[C@@H](Cl)NC1
Product: CC1C=C(Br)C=NC1.Cl
Barrier: 22.2 ± 0.7 kcal/mol
Reaction energy: 15.1 ± 0.6 kcal/mol

Reactant: C[C@@H]1C=C(Br)[C@@H](Cl)NC1
Product: C[C@@H]1C=C(Cl)[C@H](Br)NC1
Barrier: 53.9 ± 0.7 kcal/mol
Reaction energy: -2.2 ± 0.6 kcal/mol

Reactant: C[C@@H]1C=C(Br)[C@@H](Cl)NC1
Product: C/C=C/C(Br)=C\Cl.C=N
Barrier: 69.6 ± 0.7 kcal/mol
Reaction energy: 40.4 ± 0.7 kcal/mol

Reactant: C[C@@H]1C=C(Br)[C@@H](Cl)NC1
Product: C.ClC1=C(Br)C=CCN1
Barrier: 89.5 ± 0.6 kcal/mol
Reaction energy: 21.7 ± 0.7 kcal/mol

Reactant: C[C@@H]1C=C(Br)[C@@H](Cl)NC1
Product: C=C(C)/C=C(/Br)C(N)Cl
Barrier: 95.2 ± 2.1 kcal/mol
Reaction energy: 14.4 ± 0.6 kcal/mol


Reactant: O/C=C1\CC=CO1
Product: O/C=C1\CC[C]O1
Barrier: 66.3 ± 0.3 kcal/mol
Reaction energy: 40.7 ± 0.3 kcal/mol

Reactant: O/C=C1\CC=CO1
Product: O=CC1C/C1=C\O
Barrier: 72.1 ± 0.3 kcal/mol
Reaction energy: 14.4 ± 0.3 kcal/mol

Reactant: O/C=C1\CC=CO1
Product: O=CC1C/C1=C/O
Barrier: 76.3 ± 2.0 kcal/mol
Reaction energy: 14.3 ± 0.3 kcal/mol

Reactant: O/C=C1\CC=CO1
Product: O=C/C=C\C=C\O
Barrier: 82.0 ± 0.3 kcal/mol
Reaction energy: -6.8 ± 0.3 kcal/mol


Reactant: C[BH-](C)/[N+](C)=C\C1CC1
Product: CB(C)N(C)CC1CC1
Barrier: 30.3 ± 0.6 kcal/mol
Reaction energy: -28.5 ± 0.6 kcal/mol

Reactant: C[BH-](C)/[N+](C)=C\C1CC1
Product: CC/C=C/N(C)B(C)C
Barrier: 52.0 ± 0.7 kcal/mol
Reaction energy: -40.4 ± 0.6 kcal/mol

Reactant: C[BH-](C)/[N+](C)=C\C1CC1
Product: C=CC/C=[N+](/C)[BH-](C)C
Barrier: 59.8 ± 0.7 kcal/mol
Reaction energy: -3.0 ± 0.6 kcal/mol

Reactant: C[BH-](C)/[N+](C)=C\C1CC1
Product: CCC1C=[N+](C)[BH-](C)C1
Barrier: 81.3 ± 2.1 kcal/mol
Reaction energy: -26.0 ± 0.6 kcal/mol

Reactant: C[BH-](C)/[N+](C)=C\C1CC1
Product: C=[N+](/C=C/CC)[BH-](C)C
Barrier: 86.8 ± 0.6 kcal/mol
Reaction energy: -2.5 ± 0.6 kcal/mol


Reactant: COCC1=CC(C)OOC1
Product: C=C1COOC(C)C1.C=O
Barrier: 49.3 ± 0.4 kcal/mol
Reaction energy: 9.4 ± 0.4 kcal/mol

Reactant: COCC1=CC(C)OOC1
Product: COC/C(=C/O)CC(C)=O
Barrier: 58.2 ± 0.4 kcal/mol
Reaction energy: -65.0 ± 0.4 kcal/mol